Loss of hydrogen bromide: 12 computed examples (gas phase, electronic energies; reactants and products apart; closed-shell steps only; ±0.6 kcal/mol)

reaction energy, barrier in kcal/mol
C[C@H]1CO[C@@](O)(Br)C1>>Br.CC1COC(=O)C1  -1.7  14.7
C=C(O)Br.COCC(C)=S>>Br.C=C=O.COCC(C)=S  +8.3  22.4
C[C@H]1OC(=O)[C@@](C)(Br)O1>>Br.C=C1OC(C)OC1=O  +19.2  39.9
C=C(C)N(N)SCC(C)(C)Br>>Br.C=C(C)N(N)SC=C(C)C  +19.4  43.1
C=C(C)N(N)SCC(C)(C)Br>>Br.C=C(C)CSN(N)C(=C)C  +22.7  44.1
CSC1(PCBr)CC1>>Br.C=PC1(SC)CC1  +20.4  47.9
CS[C@]1([C@H](C)Br)CO1>>Br.C=CC1(SC)CO1  +21.2  57.0
C=C(Br)C(=C)C(C)CO>>Br.C#CC(=C)C(C)CO  +31.4  60.5
O[C@H]1C[C@H](CBr)N1>>Br.C=C1CC(O)N1  +17.0  62.0
CC[C@H](F)[C@@H](F)[C@@H](C)Br>>Br.C/C=C(/F)C(F)CC  +21.2  64.4
CC(C)(C)C(=O)Br>>Br.CC1(C)CC1=O  +49.8  72.5
C=C(C)C(C)(N)Br>>Br.C=C(C)C(=C)N  +19.4  77.3